Computed reactant, transition state and product (gas phase, no zero-point energy; ±3 kJ/mol)

C[C@@](O)(S)C[C@@H](O)Br → CC(=S)CC(O)Br.O (loss of water)

Reactant (Å):
C -0.50 0.66 -2.01
C -0.40 -0.19 -0.76
O -1.70 -0.63 -0.49
S 0.74 -1.62 -1.05
C 0.20 0.65 0.37
C 0.68 -0.05 1.62
O 1.29 0.89 2.43
Br -0.83 -0.90 2.62
H -0.95 0.07 -2.81
H -1.15 1.51 -1.81
H 0.48 1.01 -2.33
H -1.71 -1.11 0.34
H 0.02 -2.12 -2.06
H 1.09 1.16 -0.01
H -0.53 1.41 0.65
H 1.31 -0.91 1.42
H 1.66 0.45 3.20

Transition state (Å), 153 kJ/mol above it:
C -0.45 0.75 -2.06
C -0.15 -0.16 -0.89
O -1.47 -0.94 -0.66
S 0.87 -1.59 -1.28
C 0.23 0.65 0.34
C 0.69 -0.12 1.56
O 1.28 0.75 2.43
Br -0.90 -0.98 2.46
H -0.83 0.16 -2.89
H -1.18 1.52 -1.78
H 0.48 1.23 -2.37
H -1.60 -1.04 0.31
H -0.81 -1.84 -0.97
H 1.09 1.26 0.04
H -0.57 1.34 0.62
H 1.29 -0.98 1.29
H 1.71 0.26 3.14

Product (Å), at 27 kJ/mol:
C -0.23 0.54 -2.12
C 0.45 -0.17 -0.99
O -2.70 -0.79 -0.36
S 1.02 -1.69 -1.13
C 0.57 0.66 0.26
C 1.04 -0.04 1.51
O 1.44 0.93 2.41
Br -0.42 -1.14 2.28
H -0.14 -0.02 -3.04
H -1.28 0.66 -1.86
H 0.20 1.54 -2.25
H -2.26 -0.96 0.47
H -2.55 -1.59 -0.87
H 1.31 1.45 0.04
H -0.37 1.17 0.45
H 1.81 -0.78 1.30
H 1.79 0.50 3.19

Changing bonds at start, saddle and product (Å; atoms numbered as listed): C2–O3 1.40, 1.55, 3.27; S4–H13 1.34, 1.73, 3.58; O3–H13 2.76, 1.16, 0.96


C=CCCON(C)SC → C=CCC=O.CNSC

Reactant (Å):
C -1.76 -3.56 -0.80
C -1.85 -2.53 0.04
C -0.70 -1.68 0.47
C -0.90 -0.25 0.02
O 0.19 0.51 0.54
N 0.03 1.88 0.12
C 0.55 2.67 1.22
S 0.79 2.14 -1.39
C 2.54 1.82 -1.06
H -2.63 -4.13 -1.08
H -0.82 -3.84 -1.24
H -2.82 -2.28 0.46
H -0.60 -1.70 1.56
H 0.23 -2.07 0.05
H -1.84 0.16 0.40
H -0.90 -0.18 -1.07
H 1.57 2.40 1.48
H 0.50 3.72 0.92
H -0.09 2.51 2.08
H 3.01 1.75 -2.04
H 3.00 2.62 -0.50
H 2.65 0.86 -0.55

Transition state (Å), 182 kJ/mol above it:
C -1.81 -4.01 -0.24
C -1.69 -2.79 0.26
C -0.41 -2.20 0.75
C 0.07 -1.08 -0.17
O 1.15 -0.37 0.30
N -0.42 2.22 0.03
C 0.42 2.60 1.14
S 0.02 2.63 -1.46
C 1.71 3.26 -1.44
H -2.76 -4.38 -0.60
H -0.97 -4.69 -0.29
H -2.56 -2.14 0.29
H -0.53 -1.78 1.75
H 0.36 -2.97 0.81
H -0.71 -0.31 -0.27
H 0.26 -1.44 -1.19
H 1.46 2.27 1.02
H 0.41 3.68 1.28
H 0.02 2.13 2.04
H 1.93 3.54 -2.47
H 1.80 4.14 -0.80
H 2.41 2.49 -1.12

Product (Å), at -113 kJ/mol:
C -1.80 -3.68 -1.04
C -1.42 -2.54 -0.46
C -0.11 -2.37 0.24
C 0.81 -1.46 -0.53
O 1.40 -0.51 -0.05
N -0.37 1.83 0.77
C -0.09 2.77 1.85
S -0.29 2.42 -0.80
C 1.46 2.78 -1.07
H -2.75 -3.77 -1.55
H -1.18 -4.57 -1.00
H -2.06 -1.67 -0.51
H -0.23 -1.96 1.24
H 0.40 -3.33 0.32
H 0.18 0.98 0.86
H 0.93 -1.70 -1.60
H 0.92 3.19 1.81
H -0.81 3.58 1.81
H -0.21 2.24 2.79
H 1.53 3.18 -2.08
H 1.83 3.53 -0.37
H 2.05 1.87 -1.00

Bond lengths, start to saddle to product (Å; atoms in order): C4–H15 1.09, 1.11, 2.88; O5–N6 1.44, 3.04, 3.04; N6–H15 2.55, 2.56, 1.01